Calculated start, saddle point and product (electronic energies, gas phase; ±9 kJ/mol)

C/C=C(\C)C(C)(S)CO → CC[C@]1(C)S[C@]1(C)CO

23
reactant, positions in Å
C 0.751 -0.894 2.614
C 0.756 -0.315 1.234
C -0.277 -0.270 0.382
C -1.631 -0.850 0.700
C -0.149 0.405 -0.972
C -1.296 1.392 -1.197
S -0.307 -0.854 -2.314
C 1.157 1.177 -1.194
O 2.316 0.380 -1.297
H 1.004 -0.122 3.344
H 1.511 -1.672 2.707
H -0.208 -1.316 2.900
H 1.704 0.096 0.915
H -1.567 -1.645 1.438
H -2.087 -1.269 -0.197
H -2.307 -0.089 1.091
H -1.214 2.210 -0.479
H -2.266 0.918 -1.072
H -1.248 1.814 -2.202
H 0.426 -1.801 -1.719
H 1.032 1.785 -2.095
H 1.318 1.851 -0.352
H 2.190 -0.186 -2.064

23
transition state, 203 kJ/mol above the reactant
C 0.835 -1.744 2.022
C 0.839 -0.842 0.815
C -0.292 -0.131 0.382
C -1.620 -0.276 1.026
C -0.178 0.567 -0.935
C -1.407 1.383 -1.320
S -0.039 -0.923 -2.041
C 1.065 1.475 -1.073
O 2.285 0.790 -1.204
H 0.837 -1.173 2.951
H 1.729 -2.365 2.017
H -0.027 -2.408 2.033
H 1.790 -0.393 0.537
H -1.572 -0.843 1.950
H -2.317 -0.751 0.336
H -2.013 0.721 1.237
H -1.507 2.271 -0.689
H -2.320 0.798 -1.254
H -1.300 1.707 -2.352
H 0.684 -1.415 -0.304
H 0.889 2.114 -1.943
H 1.152 2.117 -0.194
H 2.095 0.068 -1.826

23
product, -23 kJ/mol relative to the reactant
C 0.744 -2.014 1.645
C 0.829 -0.601 1.082
C -0.382 -0.202 0.258
C -1.635 -0.035 1.091
C -0.207 0.649 -0.954
C -1.234 1.703 -1.293
S -0.632 -1.091 -1.340
C 1.185 1.095 -1.405
O 2.132 0.076 -1.608
H -0.106 -2.144 2.313
H 1.645 -2.252 2.208
H 0.653 -2.736 0.833
H 0.904 0.121 1.902
H -1.782 -0.909 1.723
H -2.525 0.085 0.484
H -1.527 0.836 1.741
H -0.997 2.630 -0.766
H -2.241 1.403 -1.026
H -1.214 1.910 -2.361
H 1.731 -0.508 0.484
H 1.051 1.670 -2.327
H 1.589 1.774 -0.649
H 1.630 -0.710 -1.864

Bond lengths, start to saddle to product (Å; atoms in order): S7–H20 1.34, 1.94, 3.04; C2–H20 3.32, 1.27, 1.09; C3–S7 2.76, 2.56, 1.85


CCC(N)(O)N=S → C=C.N/C(O)=N/S (loss of ethylene)

15
reactant, positions in Å
C 0.453 -0.080 1.784
C 0.389 -0.829 0.464
C -0.256 -0.030 -0.665
N -0.244 -0.804 -1.882
O -1.578 0.280 -0.378
N 0.622 1.154 -0.894
S 0.039 2.590 -0.684
H -0.534 0.279 2.070
H 0.812 -0.737 2.573
H 1.129 0.773 1.731
H -0.222 -1.727 0.557
H 1.385 -1.134 0.142
H 0.704 -0.921 -2.214
H -0.779 -0.317 -2.591
H -1.630 1.237 -0.227

15
transition state, 104 kJ/mol above the reactant
C 0.394 0.055 1.883
C 0.436 -0.818 0.718
C -0.297 0.105 -1.082
N -0.239 -0.962 -1.944
O -1.534 0.495 -0.793
N 0.789 0.872 -0.899
S 0.509 2.319 -0.175
H -0.484 -0.099 2.504
H 1.303 0.022 2.479
H 0.343 1.131 1.522
H -0.410 -1.460 0.522
H 1.384 -1.193 0.366
H 0.596 -0.983 -2.503
H -1.093 -1.126 -2.447
H -1.409 1.378 -0.364

15
product, -21 kJ/mol relative to the reactant
C 0.648 -0.505 2.567
C 0.620 -1.012 1.336
C -0.464 0.287 -1.557
N -0.409 -0.872 -2.268
O -1.709 0.583 -1.178
N 0.619 0.934 -1.289
S 0.372 2.340 -0.338
H -0.231 -0.496 3.194
H 1.555 -0.089 2.983
H 0.522 1.775 0.872
H -0.286 -1.432 0.921
H 1.495 -1.013 0.703
H 0.446 -1.019 -2.772
H -1.258 -1.154 -2.723
H -1.633 1.408 -0.662

Changing bonds at start, saddle and product (Å; atoms numbered as listed): C1–H10 1.09, 1.14, 2.84; C2–C3 1.53, 2.15, 3.35; S7–H10 3.21, 2.08, 1.34


O=NC1=NSCCC1 → C=C.C=C(N=O)N=S (retro-[4+2] cycloaddition)

14
reactant, positions in Å
O -0.499 -3.203 0.066
N 0.296 -2.663 -0.681
C 0.281 -1.221 -0.575
N 1.123 -0.681 -1.377
S 1.342 0.943 -1.533
C 0.141 1.701 -0.408
C -0.077 0.820 0.811
C -0.623 -0.544 0.408
H 0.564 2.668 -0.139
H -0.794 1.867 -0.941
H -0.774 1.307 1.491
H 0.867 0.695 1.344
H -0.738 -1.199 1.269
H -1.619 -0.443 -0.032

14
transition state, 294 kJ/mol above the reactant
O 0.334 -3.007 0.703
N 0.753 -2.573 -0.347
C 0.125 -1.315 -0.757
N 0.931 -0.653 -1.631
S 0.471 0.790 -2.136
C 0.433 1.926 0.204
C -0.118 1.077 1.105
C -1.048 -0.892 -0.215
H 1.501 1.950 0.047
H -0.147 2.729 -0.228
H -1.148 1.184 1.413
H 0.489 0.371 1.653
H -1.521 -1.483 0.555
H -1.566 -0.058 -0.661

14
product, +283 kJ/mol relative to the reactant
O 0.028 -3.841 0.062
N 0.793 -2.974 -0.289
C 0.129 -1.703 -0.583
N 0.935 -0.889 -1.367
S 0.271 0.225 -2.260
C 0.456 2.497 0.061
C -0.054 1.817 1.086
C -1.003 -1.345 0.045
H 1.471 2.334 -0.274
H -0.121 3.247 -0.461
H -1.064 1.992 1.433
H 0.528 1.076 1.617
H -1.467 -2.032 0.735
H -1.413 -0.357 -0.100

Bond lengths, start to saddle to product (Å; atoms in order): S5–C6 1.81, 2.60, 3.25; C7–C8 1.52, 2.55, 3.46